Computed reactions and barriers (gas phase, electronic energies; reactants and products apart; machine-learned potential)

CN1OCC2=[C:1]1[CH2:2]2>>CN1OCC(=[CH2:2])[C:1]1
broken C1–C2
energy change -39.0 ± 0.5 kcal/mol, Ea = 6.1 ± 0.5 kcal/mol

C[N:1]1C2=[C:4](C2)[CH2:3][O:2]1>>C/[N:1]=C1/C[CH:4]1[CH:3]=[O:2]
broken N1–O2, C3–H5; formed C4–H5
energy change -74.2 ± 0.5 kcal/mol, Ea = 22.2 ± 2.1 kcal/mol

---

C[N:2]1C2(CN2)[CH2:3]1.NC(=O)[SiH2:1]O>>C[N:2]([C@]1([CH3:3])CN1)[Si@H:1](O)C(N)=O
broken Si1–H4, N2–C3; formed Si1–N2, H4–C3
energy change -75.2 ± 0.8 kcal/mol, Ea = 48.0 ± 0.8 kcal/mol

C1NC12C[N:3]2[CH3:2].NC(=O)[SiH2:1]O>>NC(=O)[Si@@H:1](O)[N:3]1C[C@]12CN2.[CH4:2]
broken Si1–H4, C2–N3; formed Si1–N3, H4–C2
energy change -35.7 ± 0.8 kcal/mol, Ea = 72.2 ± 0.8 kcal/mol